Lowest calculated barriers found (gas phase, electronic energies; products apart)

product, reaction energy, barrier (eV)

Start: CC1=CC2CCC=C12
CC1=C=CCCC=C1	0.10 ± 0.01	1.50 ± 0.01
CC1=C2C=CCC2C1	-0.16 ± 0.01	2.24 ± 0.02
C=C1[C@H]2[C@@H]3CCC[C@@]132	0.47 ± 0.01	3.19 ± 0.01
C[C@]12C=C3CC[C@H]1[C@@H]32	1.32 ± 0.01	3.33 ± 0.09
CC1=CC2=C1CCC2	1.26 ± 0.01	3.60 ± 0.02

---

Start: C=C(Br)OC(C)(N)Br
CC(=N)Br.CC(=O)Br	-0.53 ± 0.02	0.93 ± 0.03